Calculated reactions (gas phase, no zero-point energy; relative to separate molecules; closed-shell steps only; machine-learned potential, ±0.3 kcal/mol)

reactant: C[Si](C)(C)CCl.S
product: CCl.C[Si](C)(C)S
barrier: 57.1 kcal/mol

* * *

reactant: ClCBr.S
product: Br.SCCl
barrier: 52.2 kcal/mol

reactant: ClCBr.S
product: Cl.SCBr
barrier: 59.6 kcal/mol